Calculated barriers (gas phase, no zero-point energy; relative to the pair in contact; closed-shell steps only)

From C=[O+]C.O=C(Cl)CCc1ccccc1

| product | barrier (kcal/mol) | kind |
|---|---|---|
| C=O.CCl.[O+]#CCCc1ccccc1 | 58.3 ± 1.0 | loss of chloromethane |
| C=[O+]CC1C=C(CCC(=O)Cl)C=CC1 | 73.3 ± 1.1 | addition |
| C=[O+]CC1C=CCC(CCC(=O)Cl)=C1 | 74.3 ± 1.3 | addition |

---

From C=[O+]C.CN(C)CC(=O)Cl

| product | barrier (kcal/mol) | kind |
|---|---|---|
| COC[N+](C)(C)CC(=O)Cl | 2.7 ± 0.7 | addition |
| C/[O+]=C(\Cl)CN(C)C.C=O | 57.5 ± 0.7 | substitution at carbon |

---

From O=C(Cl)CF.O=N[O-]

| product | barrier (kcal/mol) | kind |
|---|---|---|
| O=NOC(=O)CF.[Cl-] | 2.0 ± 0.6 | substitution at carbon |
| O=NOCF.[C-]#[O+].[Cl-] | 43.8 ± 0.6 | loss of chloride |

---

From CC(=O)Cl.O=N[O-]

| product | barrier (kcal/mol) | kind |
|---|---|---|
| C=C([O-])Cl.O=NO | 10.8 ± 0.5 | hydrogen transfer between molecules |
| CON=O.[C-]#[O+].[Cl-] | 40.3 ± 0.5 | loss of chloride |

---

From Nc1ccc(CC(=O)Cl)cc1.O=N[O-]

| product | barrier (kcal/mol) | kind |
|---|---|---|
| Nc1ccc(CC(=O)ON=O)cc1.[Cl-] | 4.8 ± 1.0 | substitution at carbon |
| Nc1ccc(/C=C(\[O-])Cl)cc1.O=NO | 8.7 ± 1.0 | hydrogen transfer between molecules |

---

From CS(=O)CC(=O)Cl.O=[N+]=O

| product | barrier (kcal/mol) | kind |
|---|---|---|
| C[S+](O)/C=C(/Cl)O[N+](=O)[O-] | 51.3 ± 0.7 | addition |

---

From COCCC(=O)Cl.O=[N+]=O

| product | barrier (kcal/mol) | kind |
|---|---|---|
| COCCC#[O+].O=[N+]([O-])Cl | 9.4 ± 0.7 | halogen transfer |
| C/[O+]=C/CC(=O)Cl.O=[NH+][O-] | 14.0 ± 0.8 | hydrogen transfer between molecules |

---

From NCC(=O)Cl.O=[N+]=O

| product | barrier (kcal/mol) | kind |
|---|---|---|
| NCC#[O+].O=[N+]([O-])Cl | 9.3 ± 0.6 | halogen transfer |

---

From CC(=O)CCC(=O)Cl.O=[N+]=O

| product | barrier (kcal/mol) | kind |
|---|---|---|
| CC(=O)CCC#[O+].O=NOCl | 15.9 ± 0.9 | halogen transfer |
| CC#[O+].O=C(Cl)CC[N+](=O)[O-] | 24.7 ± 0.8 | substitution at carbon |

---

From COCC(=O)Cl.O=[N+]=O

| product | barrier (kcal/mol) | kind |
|---|---|---|
| C/[O+]=C/C(Cl)O[N+](=O)[O-] | 45.5 ± 0.6 | addition |

---

From O=C(O)CCC(=O)Cl.O=[N+]=O

| product | barrier (kcal/mol) | kind |
|---|---|---|
| O=C1CCC(=[OH+])O1.O=[N+]([O-])Cl | 9.9 ± 0.8 |  |

---

From CP(C)CC(=O)Cl.O=[N+]=O

| product | barrier (kcal/mol) | kind |
|---|---|---|
| CP(C)(=O)CC(=O)Cl.N#[O+] | 5.3 ± 0.7 | substitution at oxygen |